Loss of hydrogen cyanide, calculated (electronic energies, gas phase; closed-shell steps only)

(barrier; eV)
- C=NC(O)/N=C/CCO → C#N.O/C=N/CCCO: 1.89 ± 0.03
- C=NC(C)(Cl)C(=C)CO → C#N.C/C(Cl)=C(/C)CO: 2.04 ± 0.03
- S=C1CN=CS1 → C#N.S=C1CS1: 2.45 ± 0.02
- CC(O)[SiH2]C#N → C#N.CC1O[SiH2]1: 2.64 ± 0.02
- CC(C)(/C=N/C=N)B(N)CF → C#N.CC(C)(C=N)B(N)CF: 2.69 ± 0.03
- CC(C)=N/N=C/C=N → C#N.C=NN=C(C)C: 3.37 ± 0.09